Easiest reactions found, calculated (electronic energies, gas phase; products apart; closed-shell steps only)

C=N/C(OC)=C(/C)Cl

| product | barrier (kcal/mol) | reaction energy (kcal/mol) | kind |
|---|---|---|---|
| COC1=NCC1(C)Cl | 34.8 ± 0.6 | -10.9 ± 0.6 | ring closure (ring of 4) |
| C=O.CN=C=C(C)Cl | 53.7 ± 0.6 | 20.8 ± 0.6 | loss of formaldehyde |
| C/N=C1\OCC1(C)Cl | 55.0 ± 2.1 | -14.0 ± 0.6 |  |
| COCN=C=C(C)Cl | 63.4 ± 0.6 | 9.4 ± 0.6 | [1,3] shift of a group |
| C=NC(=O)C(C)(C)Cl | 70.6 ± 0.6 | -30.3 ± 0.6 | [1,3] shift of a group |
| C=C=C(N=C)OC.Cl | 74.8 ± 0.6 | 29.9 ± 0.6 | loss of hydrogen chloride |


C[C@]12CCC[C@@]1(Cl)CC2

| product | barrier (kcal/mol) | reaction energy (kcal/mol) | kind |
|---|---|---|---|
| CC12CCC=C1CC2.Cl | 59.4 ± 0.6 | 33.9 ± 0.6 | loss of hydrogen chloride |
| CC12CC=C1CCC2.Cl | 64.8 ± 0.6 | 36.9 ± 0.6 | loss of hydrogen chloride |
| C=C(C)CCCC(=C)Cl | 66.4 ± 2.1 | 17.1 ± 0.6 |  |
| C=C.CC1=C(Cl)CCC1 | 68.1 ± 2.1 | 24.2 ± 0.7 | retro-[2+2] cycloaddition |
| C=C1CCCC(Cl)CC1 | 68.3 ± 2.1 | 1.1 ± 0.6 |  |
| CC1CCC=C(Cl)CC1 | 106.5 ± 0.7 | 0.6 ± 0.6 |  |


COC1(N)CCNP(N)C1

| product | barrier (kcal/mol) | reaction energy (kcal/mol) | kind |
|---|---|---|---|
| COC(N)(CCN)CP=N | 51.2 ± 0.7 | 35.6 ± 0.7 |  |
| CO.NC1=CP(N)NCC1 | 54.6 ± 0.7 | 14.5 ± 0.7 | loss of methanol |
| CO.N=C1CCNP(N)C1 | 56.6 ± 0.7 | 16.7 ± 0.7 | loss of methanol |
| COC1=CP(N)NCC1.N | 69.6 ± 0.7 | 12.7 ± 0.7 | loss of ammonia |
| COC1=CCNP(N)C1.N | 73.6 ± 0.7 | 19.8 ± 0.7 | loss of ammonia |
| COC(=N)CCNP(C)N | 80.5 ± 0.7 | 4.9 ± 0.7 |  |
| C=NP(N)CC(=C)OC.N | 82.3 ± 0.7 | 34.2 ± 0.7 | loss of ammonia |


CC(N)(N)[C@]1(N)C=C[C@@H]1O

| product | barrier (kcal/mol) | reaction energy (kcal/mol) | kind |
|---|---|---|---|
| CC(N)(N)/C(N)=C\C=C\O | 28.5 ± 0.7 | -8.0 ± 0.7 | ring opening |
| C[C@@]1(N)N[C@H]2C[C@]1(N)[C@H]2O | 75.7 ± 0.7 | -8.9 ± 0.7 |  |
| C=CC(N)(C=O)C(C)(N)N | 82.2 ± 2.1 | -9.9 ± 0.7 |  |
| CC(N)(N)C1=CC=C1O.N | 91.8 ± 2.1 | 48.4 ± 0.7 | loss of ammonia |


CC(O)(P)/C=C\N

| product | barrier (kcal/mol) | reaction energy (kcal/mol) | kind |
|---|---|---|---|
| C/C(P)=C\C=N.O | 39.6 ± 0.5 | 9.4 ± 0.5 | loss of water |
| CC(=O)/C=C\N.P | 43.5 ± 0.6 | -1.4 ± 0.5 |  |
| CC(=P)/C=C\N.O | 51.3 ± 0.5 | 3.7 ± 0.5 | loss of water |
| C[C@]1(O)P[C@H]1CN | 64.1 ± 0.5 | -0.4 ± 0.5 |  |
| CC(P)=C=CN.O | 78.5 ± 0.5 | 25.9 ± 0.5 | loss of water |


C[C@H]1CC/C1=N\O[C@H](C)N

| product | barrier (kcal/mol) | reaction energy (kcal/mol) | kind |
|---|---|---|---|
| CC1CC/C1=[NH+]\[O-].CC=N | 36.3 ± 0.7 | 32.8 ± 0.7 |  |
| CC1CC/C1=N\O.CC=N | 55.5 ± 0.7 | 19.5 ± 0.7 |  |
| CC=N.C[C@H]1CC[C@H]1N=O | 56.2 ± 0.7 | 36.0 ± 0.7 |  |
| CC[C@H](C)C1=NO[C@H](C)N1 | 74.8 ± 0.7 | -19.6 ± 0.7 |  |


COC(=C=S)C(N)F

| product | barrier (kcal/mol) | reaction energy (kcal/mol) | kind |
|---|---|---|---|
| COC(=C=S)C=N.F | 38.9 ± 0.6 | 10.4 ± 0.6 | loss of hydrogen fluoride |
| CO[C@]1(F)C(=S)[C@@H]1N | 47.8 ± 0.6 | 18.3 ± 0.6 |  |
| COC#CS.N=CF | 50.5 ± 0.6 | 35.7 ± 0.6 |  |
| C=O.NC(F)C#CS | 55.9 ± 0.6 | 21.9 ± 0.6 | loss of formaldehyde |


CC[C@](C)(F)[C@@H](N)NC

| product | barrier (kcal/mol) | reaction energy (kcal/mol) | kind |
|---|---|---|---|
| CCC(C)(F)C=N.CN | 52.9 ± 0.6 | 18.0 ± 0.6 | loss of methylamine |
| CCC(C)(F)/C=N/C.N | 60.9 ± 0.6 | 11.8 ± 0.6 | loss of ammonia |
| CCC(C)(F)/C=N\C.N | 74.7 ± 0.7 | 17.7 ± 0.6 | loss of ammonia |